Calculated reaction energies (electronic energies, gas phase; closed-shell steps only; machine-learned potential, ±2 kJ/mol)

**C[C@@H]1S[C@]1(C)C#N**

| product | reaction energy (kJ/mol) | kind |
|---|---|---|
| C/C(S)=C(/C)C#N | -11 |  |
| C=CSC(C)=C=N | 134 |  |
| C=C(C#N)C(C)S | 18 |  |
| C=CC(C)(S)C#N | 32 |  |
| CC(C)(C#N)C=S | 20 |  |
| CC1(C#N)CCS1 | 13 |  |

**O=C1S[C@@H]2OPON2[C@@H]1Cl**

| product | reaction energy (kJ/mol) | kind |
|---|---|---|
| O=CN1OPOC(=S)C1Cl | 32 |  |
| O=C=C(Cl)N1OPOC1S | 151 |  |
| O=CC(Cl)N1OPOC1=S | 40 |  |

**O=C=C1CCOC1F**

| product | reaction energy (kJ/mol) | kind |
|---|---|---|
| O=C(F)C1=COCC1 | -83 | [1,3] shift of a group |
| O=C1OCC/C1=C\F | -69 | [1,3] shift of a group |
| O=CC/C(C=O)=C/F | 17 |  |
| O=CC/C(C=O)=C\F | 8 |  |
| O=C=C(C=O)CCF | -11 |  |
| C=CC(=C=O)C(O)F | 24 |  |